Calculated start, saddle point and product (gas phase, no zero-point energy; machine-learned potential, ±0.6 kcal/mol)

C[C@@H](O)[C@H]1N=C1F → C[C@@H](O)[C@H](F)C#N

Reactant (Å):
C 0.650 0.874 0.824
C 0.486 0.366 -0.595
O 1.662 -0.280 -1.057
C -0.687 -0.565 -0.768
N -0.908 -1.672 0.404
C -1.711 -0.751 0.200
F -2.841 -0.313 0.688
H 1.509 1.538 0.869
H -0.232 1.421 1.155
H 0.811 0.041 1.509
H 0.346 1.208 -1.275
H 1.796 -1.059 -0.510
H -0.813 -0.966 -1.767

Transition state (Å), 46 kcal/mol above it:
C 0.532 0.998 0.894
C 0.393 0.585 -0.549
O 1.509 -0.159 -1.046
C -0.713 -0.383 -0.827
N -0.847 -2.292 0.698
C -1.155 -1.275 0.147
F -2.419 -0.255 0.444
H 1.402 1.640 1.000
H -0.360 1.536 1.213
H 0.647 0.125 1.535
H 0.296 1.445 -1.206
H 1.667 -0.888 -0.433
H -1.029 -0.518 -1.855

Product (Å), at -39 kcal/mol:
C 0.469 0.954 0.970
C 0.290 0.552 -0.476
O 1.407 -0.135 -1.003
C -0.952 -0.316 -0.697
N -0.703 -2.534 0.688
C -0.857 -1.567 0.075
F -2.082 0.371 -0.312
H 1.348 1.589 1.064
H -0.401 1.501 1.328
H 0.605 0.074 1.601
H 0.160 1.434 -1.100
H 1.682 -0.801 -0.367
H -1.039 -0.562 -1.754

Bond lengths, start to saddle to product (Å; atoms in order): C4–N5 1.63, 2.45, 2.63; C6–F7 1.31, 1.65, 2.33; C4–F7 2.61, 2.13, 1.38


CS(=O)(=O)CS(C)(=O)=O → CS(=O)(=O)C=S(C)(=O)O ([1,3] hydrogen shift)

Reactant (Å):
C -0.776 -0.185 -0.403
S -1.353 0.576 1.129
C -0.092 0.257 2.312
O -2.520 -0.172 1.485
O -1.435 1.982 0.901
S 0.979 -0.062 -0.721
C 1.074 -0.457 -2.436
O 1.390 1.295 -0.539
O 1.613 -1.110 0.021
H -1.044 -1.239 -0.382
H -1.323 0.348 -1.181
H -0.501 0.615 3.254
H 0.799 0.815 2.039
H 0.102 -0.810 2.355
H 0.656 -1.447 -2.604
H 2.135 -0.451 -2.673
H 0.552 0.305 -3.008

Transition state (Å), 53 kcal/mol above it:
C -0.765 -0.342 -0.424
S -1.282 0.329 1.086
C -0.044 0.522 2.319
O -2.425 -0.323 1.638
O -1.486 1.704 0.479
S 0.964 -0.336 -0.714
C 1.028 -0.516 -2.467
O 1.474 0.962 -0.367
O 1.579 -1.494 -0.130
H -1.183 -1.331 -0.588
H -1.301 1.085 -0.550
H -0.500 1.116 3.109
H 0.809 1.023 1.873
H 0.213 -0.470 2.680
H 0.526 -1.438 -2.747
H 2.086 -0.575 -2.715
H 0.566 0.348 -2.932

Product (Å), at 33 kcal/mol:
C -0.458 -0.863 -0.102
S -1.191 0.190 0.900
C -0.252 0.734 2.282
O -2.473 -0.271 1.331
O -1.263 1.614 0.205
S 1.142 -0.651 -0.670
C 1.004 -0.355 -2.407
O 1.669 0.556 -0.087
O 1.849 -1.888 -0.528
H -0.886 -1.853 -0.082
H -1.604 1.488 -0.691
H -0.812 1.527 2.770
H 0.716 1.067 1.922
H -0.155 -0.133 2.929
H 0.493 -1.198 -2.866
H 2.019 -0.274 -2.787
H 0.461 0.571 -2.572

Bond lengths, start to saddle to product (Å; atoms in order): C1–H11 1.09, 1.53, 2.68; O5–H11 2.65, 1.22, 0.97